Calculated reactions, lowest barriers found (electronic energies, gas phase; relative to separate molecules; products apart, ions in contact)

reactant: CNOC1=CCC1C
product: C=N.CC1CCC1=O
barrier: 26.6 ± 0.7 kcal/mol
reaction energy: -33.0 ± 0.6 kcal/mol

reactant: CNOC1=CCC1C
product: CN[C@H]1C[C@@H](C)C1=O
barrier: 30.7 ± 2.1 kcal/mol
reaction energy: -49.9 ± 0.6 kcal/mol

reactant: CNOC1=CCC1C
product: CN[C@H]1C[C@H](C)C1=O
barrier: 31.2 ± 2.1 kcal/mol
reaction energy: -48.7 ± 0.6 kcal/mol

reactant: CNOC1=CCC1C
product: CC1CC=C1[NH+](C)[O-]
barrier: 77.0 ± 2.1 kcal/mol
reaction energy: +19.3 ± 0.6 kcal/mol

reactant: CO.O=[N+]([O-])/C=C\[SiH3]
product: CO/C=C\[SiH3].O=NO
barrier: 46.5 ± 0.6 kcal/mol
reaction energy: -2.2 ± 0.6 kcal/mol

reactant: CO.O=[N+]([O-])/C=C\[SiH3]
product: CO[N+](=O)/C=C\[SiH3].[OH-]
barrier: 79.9 ± 2.1 kcal/mol
reaction energy: +54.6 ± 0.6 kcal/mol

reactant: CN1COC(=C=S)C1
product: C=C([O-])C#[S+].C=NC
barrier: 49.5 ± 0.6 kcal/mol
reaction energy: +46.9 ± 0.6 kcal/mol

reactant: CN1COC(=C=S)C1
product: C[N+]1=CO/C(=C/[S-])C1
barrier: 68.2 ± 0.6 kcal/mol
reaction energy: +2.6 ± 0.6 kcal/mol

reactant: CN1COC(=C=S)C1
product: C=NCC(=O)C(C)=S
barrier: 72.8 ± 2.1 kcal/mol
reaction energy: -18.2 ± 0.6 kcal/mol